Calculated reaction energies (gas phase, no zero-point energy; products apart; closed-shell steps only)

Start: COC(=O)PC
→ CO/C(O)=P\C: energy change 22.5 ± 0.5 kcal/mol  ([1,3] hydrogen shift)
→ CO.CP=C=O: energy change 27.9 ± 0.4 kcal/mol  (loss of methanol)
→ COC1OP1C: energy change 21.2 ± 0.4 kcal/mol
→ C=O.CPC=O: energy change 35.2 ± 0.4 kcal/mol  (loss of formaldehyde)
→ COC(=P)OC: energy change 32.7 ± 0.5 kcal/mol  ([1,3] shift of a group)

Start: C[Si](C)(C)CPC(=O)O
→ C[Si](C)(C)CP.O=C=O: energy change -4.5 ± 0.6 kcal/mol  (loss of carbon dioxide)
→ C.C[Si]1(C)CPC(=O)O1: energy change -17.7 ± 0.6 kcal/mol  (loss of methane)
→ C[Si](C)(C)CP=C=O.O: energy change 22.8 ± 0.6 kcal/mol  (loss of water)
→ C[Si](C)(C)OC1(O)CP1: energy change 6.6 ± 0.6 kcal/mol
→ CC(=O)PC[Si](C)(C)O: energy change -19.0 ± 0.6 kcal/mol
→ C[Si]1(C)CPC(=O)C1.O: energy change 14.5 ± 0.6 kcal/mol  (loss of water)
→ C[Si]1(C)CPC(O)(O)C1: energy change 8.6 ± 0.6 kcal/mol

Start: CSCPC(C)=O
→ CSC/P=C(\C)O: energy change 8.2 ± 0.5 kcal/mol  ([1,3] hydrogen shift)
→ C=C(O)PCSC: energy change 12.9 ± 0.5 kcal/mol  ([1,3] hydrogen shift)
→ CSCP1OC1C: energy change 4.2 ± 0.5 kcal/mol
→ C.CSCP=C=O: energy change 12.7 ± 0.5 kcal/mol  (loss of methane)
→ CC1(O)CSCP1: energy change -7.7 ± 0.5 kcal/mol

Start: CC(C)(C)PCc1ccco1
→ CC(C)(C)P1CC12C=CCO2: energy change 21.2 ± 0.8 kcal/mol
→ CC(C)(C)PC=C=C/C=C\O: energy change 32.9 ± 0.8 kcal/mol
→ C=C=CC(=O)CPC(C)(C)C: energy change 25.0 ± 0.8 kcal/mol

Start: COPCBr
→ COP(C)Br: energy change -30.5 ± 0.3 kcal/mol
→ Br.C=POC: energy change 13.9 ± 0.4 kcal/mol  (loss of hydrogen bromide)
→ C=P.COBr: energy change 66.0 ± 0.4 kcal/mol
→ CO/P=C/Br.[H][H]: energy change 33.8 ± 0.3 kcal/mol  (loss of hydrogen)

Start: FC(F)(F)OCP
→ C=P.OC(F)(F)F: energy change 12.6 ± 0.5 kcal/mol
→ C=P.F.O=C(F)F: energy change 22.2 ± 0.5 kcal/mol
→ C=[PH2]OC(F)(F)F: energy change 11.1 ± 0.5 kcal/mol  ([1,2] shift of a group)
→ C=[PH2]F.O=C(F)F: energy change 9.8 ± 0.5 kcal/mol
→ FC(F)(F)OC=P.[H][H]: energy change 35.5 ± 0.5 kcal/mol  (loss of hydrogen)